Loss of hydrogen chloride, calculated barrier and reaction energy (gas phase, no zero-point energy; products apart; closed-shell steps only)

(barrier, reaction energy; kcal/mol)
C[C@H]1[C@H](F)ON[C@@]1(O)Cl | C[C@@H]1C(=O)NO[C@H]1F.Cl | 16.5 ± 0.6 | -1.3 ± 0.6
CN(CC[SiH2]N)C(Cl)CO | CN(/C=C/O)CC[SiH2]N.Cl | 31.0 ± 0.7 | 22.4 ± 0.7
O=NC1(Cl)C=CCC1 | Cl.O=NC1=CC=CC1 | 43.4 ± 2.1 | 9.3 ± 2.1
CC[C@](C)(Cl)[C@@H](O)C#N | C/C=C(/C)C(O)C#N.Cl | 49.8 ± 0.6 | 21.4 ± 0.6
C=CCC(=O)C(O)CCl | C=CCC(=O)C(=C)O.Cl | 61.3 ± 0.7 | 10.9 ± 0.6
C=C(Cl)C(C)/C=N/C | C#CC(C)/C=N/C.Cl | 70.9 ± 0.6 | 31.5 ± 0.6